Addition: 15 computed examples (gas phase, no zero-point energy; relative to separate molecules; closed-shell steps only; from a machine-learned potential)

barrier, reaction energy in kcal/mol
- Cl.N#Cc1ccc(Cl)cc1 → N#C[C@@H]1C=CC(Cl)=C[C@H]1Cl: 56.3 ± 0.8, 20.1 ± 0.7
- COC(=O)C#N.c1ccoc1 → N#CC(=O)OCC1C=CCO1: 62.9 ± 0.8, -5.5 ± 0.8
- CS(=O)C#N.O=CO → CS(=O)C(=N)OC=O: 21.3 ± 0.6, -8.7 ± 0.6
- N#Cc1ccco1.c1cc[nH]c1 → N#C[C@@H]1C=C[C@@H](c2cc[nH]c2)O1: 53.4 ± 0.8, -3.2 ± 0.8
- COCC#N.P → COCC(=N)P: 54.3 ± 0.4, -7.8 ± 0.4
- CC(=O)OC#N.CCO → CCOC(C)(O)OC#N: 34.1 ± 0.6, -9.9 ± 0.6
- C=CCC#N.Oc1ccccc1 → C[C@@H](CC#N)[C@@H]1C=CC=CC1=O: 35.6 ± 0.8, -7.8 ± 0.9
- C#CC=S.COC(=O)SC → COC(=O)SCC=C=CS: 57.7 ± 0.7, -24.6 ± 0.7
- C=CO.N#CCN → NC/C=N/CC=O: 44.1 ± 0.5, -7.2 ± 0.5
- N#CCC#N.Nc1ccccc1 → N#CCC(=N)Nc1ccccc1: 51.0 ± 0.8, -16.5 ± 0.8
- C=CO.N#CN → N=C=NCCO: 42.4 ± 0.4, -11.2 ± 0.4
- C1=CCC=C1.C[Si](C)(C)C#N → C[Si](C)(C#N)CC1C=CCC1: 55.3 ± 0.8, -16.1 ± 0.8
- C=CO.CC(=O)C#N → CC(=O)/C=N/CC=O: 39.2 ± 0.6, -13.4 ± 0.6
- C=CN(C)C.N#CCO → C=C[N+](C)(C)C(=N)C[O-]: 50.5 ± 0.7, 40.9 ± 0.6
- C#CCC#N.C1=CCC=C1 → C#CC=C=NC1C=CCC1: 34.2 ± 0.7, 4.4 ± 0.7